Loss of bromomethane, calculated (electronic energies, gas phase; products apart; closed-shell steps only; machine-learned potential, ±1.8 kJ/mol)

barrier, reaction energy in kJ/mol
C=CC(N)CBr → C=CC=N.CBr: 336, +70
COC(N)CBr → CBr.COC=N: 340, +46
CC(C)C(N)CBr → CBr.CC(C)C=N: 348, +83
C=CCC(N)CBr → C=CCC=N.CBr: 362, +89
CC(C)(O)CBr → CBr.CC(C)=O: 376, +53